Calculated relative energies of isomers, kcal/mol (electronic energies, gas phase; best shapes found; ±0.6 kcal/mol)

| isomer | energy |
|---|---|
| C=C/C=C/C(=O)OC | 0.0 |
| COC(=O)[C@H]1[C@H]2C[C@H]21 | 30.5 |
| CO/C(O)=C/C1C=C1 | 62.5 |
| CO/C(O)=C1/[C@@H]2C[C@H]12 | 67.0 |

| isomer | energy |
|---|---|
| N=CCC1CCSS1 | 0.0 |
| N/C=C/C1CCSS1 | 1.1 |
| N=CC/C=C\CSS | 16.0 |
| C=CC(CC=N)SS | 17.5 |

| isomer | energy |
|---|---|
| C/C(N)=N\CS | 0.0 |
| C=NC(C)(N)S | 11.7 |
| CN1SC1(C)N | 21.6 |
| C=NC(C)([NH3+])[S-] | 27.9 |
| C=[NH+]C(C)(N)[S-] | 29.4 |

| isomer | energy |
|---|---|
| O=C(F)C(=O)SCCBr | 0.0 |
| O=C(F)C1(Br)OCCS1 | 7.4 |
| O=C(Br)C1(F)OCCS1 | 9.8 |
| C=CSC(O)(Br)C(=O)F | 19.6 |
| O=CCS/C(Br)=C(\O)F | 23.8 |
| [O-]/C(F)=C1/OCC[S+]1Br | 27.5 |